Loss of hydrogen: 6 computed examples (gas phase, no zero-point energy; products apart; closed-shell steps only)

barrier, reaction energy in kcal/mol
- OC(O)CC(F)F → O=C(O)CC(F)F.[H][H]: 86.2 ± 0.6, 10.6 ± 0.5
- CC#CCC(O)(O)[SiH3] → CC#CCC1(O)O[SiH2]1.[H][H]: 65.7 ± 0.6, 22.9 ± 0.6
- OCCC(O)O → O=C(O)CCO.[H][H]: 83.0 ± 0.3, 7.6 ± 0.2
- COCCC(O)O → COCCC(=O)O.[H][H]: 82.9 ± 0.3, 11.1 ± 0.3
- OB(O)CC(O)O → O=C(O)CB(O)O.[H][H]: 86.7 ± 0.5, 9.6 ± 0.5
- CC(=N)CC[SiH3] → N=C1CC[SiH2]C1.[H][H]: 80.6 ± 0.4, 14.8 ± 0.4